Calculated reactions (gas phase, no zero-point energy; closed-shell steps only)

From C=C(C)C[C@@](P)(S)[C@@H](C)C=N
- C/C=C\N.C=C(C)CC(P)=S: barrier 27.1 ± 0.8 kcal/mol
- C=C(C)CC(P)=S.CCC=N: barrier 75.1 ± 0.8 kcal/mol


From CP[C@@]1(C)O[C@H]1CO
- C/P=C(\C)C(O)CO: barrier 49.1 ± 0.6 kcal/mol
- C/P=C(/C)C(O)CO: barrier 56.3 ± 0.6 kcal/mol
- C=C(PC)C(O)CO: barrier 58.1 ± 0.6 kcal/mol
- CPC(C)(O)/C=C/O: barrier 66.0 ± 0.6 kcal/mol
- CC1(C)POC1CO: barrier 76.1 ± 0.6 kcal/mol
- C=C1OC1(C)PC.O: barrier 80.8 ± 0.6 kcal/mol


From CC#C/C(F)=N\C
- C=NC(F)=C=CC: barrier 45.0 ± 0.5 kcal/mol
- C=[NH+][C-](F)C#CC: barrier 75.8 ± 0.5 kcal/mol
- C=C=C=C(F)NC: barrier 80.4 ± 0.5 kcal/mol
- CC1=C=C(F)NC1: barrier 97.0 ± 0.5 kcal/mol


From C[Si@@H](C=S)[C@](C)(F)Br
- C[Si@H](F)[C@](C)(Br)C=S: barrier 37.1 ± 0.6 kcal/mol
- C[Si@H](Br)[C@@](C)(F)C=S: barrier 40.2 ± 2.1 kcal/mol
- CC(C)(Br)[SiH](F)C=S: barrier 41.7 ± 0.6 kcal/mol
- CC(C)(F)[SiH](Br)C=S: barrier 45.8 ± 0.6 kcal/mol
- C/[Si](=C/S)C(C)(F)Br: barrier 55.6 ± 2.1 kcal/mol


From CCCO/C(=C\F)CCN
- C=C(CF)OCCC.C=N: barrier 55.0 ± 0.7 kcal/mol
- C=CC.NCC/C(O)=C/F: barrier 67.2 ± 0.7 kcal/mol
- C=C/C(=C/F)OCCC.N: barrier 68.9 ± 0.7 kcal/mol
- CCC=O.NCC/C=C/F: barrier 103.6 ± 0.8 kcal/mol
- C=N.CCCO/C(C)=C\F: barrier 105.3 ± 0.7 kcal/mol


From CC/C(=C/C(C)(C)[SiH2]C)CS
- CCC1(CC(C)(C)[SiH2]C)CS1: barrier 52.0 ± 0.8 kcal/mol
- CC/C(C=C(C)C)=C\S.C[SiH3]: barrier 58.9 ± 0.8 kcal/mol